Lowest calculated barriers found (electronic energies, gas phase; products apart; closed-shell steps only)

reaction, barrier, reaction energy (kcal/mol)
CCN1CCC/C(=N/C)C1>>[CH2-]/N=C1/CCC[NH+](CC)C1  57.0 ± 0.7  55.6 ± 0.7
CCN1CCC/C(=N/C)C1>>CC/N=C/CC/C(C)=N/C  73.4 ± 2.1  4.8 ± 0.7
CCN1CCC/C(=N/C)C1>>C=C(CC/C=N\CC)NC  77.5 ± 0.7  10.3 ± 0.7
CC1(C)CCN1>>C=C(C)C.C=N  60.6 ± 2.0  15.0 ± 0.4
CC1(C)CCN1>>C=C(C)CCN  68.3 ± 0.4  -6.2 ± 0.4
CC1(C)CCN1>>C.CC1=NCC1  86.0 ± 2.0  13.8 ± 0.4
C=C(O)C(C)C(=C)C=N>>C=C1[C@H](C)C(=O)C[C@H]1N  46.3 ± 0.7  -17.0 ± 0.6
C=C(O)C(C)C(=C)C=N>>C[C@H]1[C@@]2(C=N)CC[C@@]12O  71.2 ± 2.1  18.6 ± 0.6
C=C(O)C(C)C(=C)C=N>>C=C1CNCC(O)=C1C  80.2 ± 0.7  -8.5 ± 0.6
C=C(O)C(C)C(=C)C=N>>C=C1OC[C@H](C=N)[C@H]1C  81.7 ± 0.6  -2.8 ± 0.6
C[C@H](C=O)[C@]1(C)CCC[C@H]1C>>C/C=C\O.C=C1CCCC1C  58.9 ± 0.5  29.0 ± 0.4
CC[C@H](C)N[C@](N)(O)NO>>CCC(C)N/C(N)=[NH+]/[O-].O  28.2 ± 0.7  11.9 ± 0.7
CC[C@H](C)N[C@](N)(O)NO>>CCC(C)N/C(N)=N/O.O  34.0 ± 0.7  -3.7 ± 0.7
CCC1(OC)CCN1[SiH3]>>C/C=C(\CCN[SiH3])OC  58.8 ± 0.7  -4.4 ± 0.6
CCC1(OC)CCN1[SiH3]>>C=C.CC/C(=N\[SiH3])OC  68.2 ± 0.6  4.8 ± 0.6
CCC1(OC)CCN1[SiH3]>>C=C.CC/C(=N/[SiH3])OC  69.4 ± 0.6  9.7 ± 0.6
CCC1(OC)CCN1[SiH3]>>CCC(=O)CCN(C)[SiH3]  70.4 ± 0.7  -18.1 ± 0.6